Calculated reactions, lowest barriers found (gas phase, no zero-point energy; reactants and products apart; closed-shell steps only)

# CC[C@]1(F)C=C2C=C(C)[C@@H]1C2
- CC/C(F)=C\C1=CC(C)=CC1: barrier 24.4 ± 0.9 kcal/mol; energy change -63.0 ± 0.8 kcal/mol  (ring opening)
- CC[C@]1(F)CC2=C[C@H]1C(C)=C2: barrier 62.8 ± 2.1 kcal/mol; energy change 12.7 ± 2.1 kcal/mol  ([1,3] hydrogen shift)

# COC(=C=C(C)C)CS
- COC1(C=C(C)C)CS1: barrier 28.1 ± 0.6 kcal/mol; energy change -13.2 ± 0.6 kcal/mol
- C=O.CC(C)C#CCS: barrier 52.2 ± 0.6 kcal/mol; energy change 15.2 ± 0.6 kcal/mol  (loss of formaldehyde)
- COC1=C(C(C)C)SC1: barrier 65.4 ± 0.7 kcal/mol; energy change -11.2 ± 0.7 kcal/mol
- CC(C)=C(C)C(=O)CS: barrier 66.7 ± 0.6 kcal/mol; energy change -32.8 ± 0.6 kcal/mol  ([1,3] shift of a group)
- C=C(C)C#CCS.CO: barrier 71.1 ± 0.7 kcal/mol; energy change 19.7 ± 0.6 kcal/mol  (loss of methanol)
- C.CC#C/C(=C\S)OC: barrier 90.2 ± 0.6 kcal/mol; energy change 18.7 ± 0.6 kcal/mol  (loss of methane)

# CC#CC(C)(N)ONC
- C=N.CC#CC(C)(N)O: barrier 63.1 ± 0.6 kcal/mol; energy change -16.2 ± 0.6 kcal/mol
- C#CC.CNOC(C)=N: barrier 66.7 ± 0.6 kcal/mol; energy change 11.9 ± 0.7 kcal/mol

# CC(=C=CO)SN
- C[C-](/C=C\O)[S+]=N: barrier 31.7 ± 0.5 kcal/mol; energy change -7.9 ± 0.5 kcal/mol  ([1,4] hydrogen shift)
- C/C(=C/C=O)SN: barrier 45.7 ± 0.5 kcal/mol; energy change -22.2 ± 0.5 kcal/mol  ([1,3] hydrogen shift)
- CC#CCO.N=S: barrier 50.0 ± 0.5 kcal/mol; energy change 44.5 ± 2.1 kcal/mol
- CC(=S)C#CO.N: barrier 60.1 ± 0.5 kcal/mol; energy change 15.8 ± 0.5 kcal/mol  (loss of ammonia)
- CC1=C=CNS1.O: barrier 62.4 ± 0.5 kcal/mol; energy change 15.4 ± 0.5 kcal/mol  (loss of water)
- C#CC(=C)SN.O: barrier 70.2 ± 0.5 kcal/mol; energy change 16.3 ± 0.5 kcal/mol  (loss of water)

# COC1(N)CCOCO1
- COC(=N)CCOCO: barrier 44.6 ± 0.6 kcal/mol; energy change 5.8 ± 0.6 kcal/mol
- CO.N=C1CCOCO1: barrier 53.0 ± 0.6 kcal/mol; energy change 16.7 ± 0.7 kcal/mol  (loss of methanol)
- CO.NC1=CCOCO1: barrier 57.7 ± 0.7 kcal/mol; energy change 22.6 ± 0.6 kcal/mol  (loss of methanol)
- COC(=O)CCOCN: barrier 68.3 ± 0.6 kcal/mol; energy change -6.9 ± 0.6 kcal/mol
- C=CC(N)(OC)OCO: barrier 82.3 ± 0.6 kcal/mol; energy change 17.1 ± 0.6 kcal/mol
- CCOCOC(=N)OC: barrier 101.7 ± 0.6 kcal/mol; energy change 9.7 ± 0.6 kcal/mol

# CC(F)C#N.[O-]C12[N+]#S1=C2Br
- CC(F)C1=NN2[S+]3C1(Br)C23[O-]: barrier 11.8 ± 2.1 kcal/mol; energy change -13.6 ± 2.2 kcal/mol  ([3+2] cycloaddition)
- C[C@H](F)C#[N+][C@@]1(Br)SN=C1[O-]: barrier 12.7 ± 2.2 kcal/mol; energy change 5.2 ± 2.1 kcal/mol

# C=C=C1C=CCCC1(F)OC
- C=CC1=CC=CCC1(F)OC: barrier 70.2 ± 0.8 kcal/mol; energy change -10.0 ± 0.8 kcal/mol  ([1,5] hydrogen shift)

# CC1(CO)CCSCN1
- C=NC(C)(CO)CCS: barrier 54.5 ± 0.6 kcal/mol; energy change 19.5 ± 0.6 kcal/mol
- C=C(CO)CCSCN: barrier 76.7 ± 0.6 kcal/mol; energy change 20.8 ± 0.6 kcal/mol
- CC1([CH-]O)CCSC[NH2+]1: barrier 78.6 ± 0.6 kcal/mol; energy change 70.1 ± 0.6 kcal/mol  ([1,3] hydrogen shift)
- C=CC(C)(CO)NCS: barrier 82.4 ± 2.1 kcal/mol; energy change 26.2 ± 0.6 kcal/mol
- CC1=NCSCC1.CO: barrier 84.6 ± 2.1 kcal/mol; energy change 20.1 ± 0.7 kcal/mol  (loss of methanol)
- C=O.CC1CCSCN1: barrier 99.3 ± 0.7 kcal/mol; energy change 21.0 ± 0.6 kcal/mol  (loss of formaldehyde)

# C=C(S)N(C)SCBr
- C/N=C(/C)S.S=CBr: barrier 35.9 ± 0.6 kcal/mol; energy change 3.6 ± 0.6 kcal/mol
- C/N=C(\C)S.S=CBr: barrier 39.0 ± 0.6 kcal/mol; energy change 6.5 ± 0.6 kcal/mol
- CC(=S)N(C)SCBr: barrier 43.5 ± 0.6 kcal/mol; energy change -15.9 ± 0.6 kcal/mol  ([1,3] hydrogen shift)
- C/N=C(/S)CBr.C=S: barrier 49.9 ± 2.1 kcal/mol; energy change 13.6 ± 0.6 kcal/mol

# CCC(N)/C(C)=N\OC
- C=C(NOC)C(N)CC: barrier 66.8 ± 0.6 kcal/mol; energy change 15.1 ± 0.6 kcal/mol  ([1,3] hydrogen shift)
- C/C=N/OC.CCC=N: barrier 104.9 ± 0.6 kcal/mol; energy change 20.2 ± 0.6 kcal/mol

# C[C@]1(O)C[C@H](N)C(=O)S1
- CC(=O)CC(N)C(O)=S: barrier 43.1 ± 0.6 kcal/mol; energy change 8.9 ± 0.6 kcal/mol
- CC(=O)CC(N)C(=O)S: barrier 46.4 ± 0.6 kcal/mol; energy change 7.3 ± 0.6 kcal/mol
- C=C(O)CC(N)C(=O)S: barrier 52.1 ± 0.7 kcal/mol; energy change 18.8 ± 0.6 kcal/mol
- C[C@]1(O)C[C@@H]2N[C@]2(O)S1: barrier 69.7 ± 0.6 kcal/mol; energy change 36.2 ± 0.6 kcal/mol
- CC(O)(S)CC(N)=C=O: barrier 69.9 ± 0.7 kcal/mol; energy change 36.7 ± 0.6 kcal/mol
- C[C@@](O)(S)C[C@@H]1NC1=O: barrier 72.1 ± 0.6 kcal/mol; energy change 41.8 ± 0.6 kcal/mol
- CC1=CC(N)C(=O)S1.O: barrier 74.2 ± 0.6 kcal/mol; energy change 14.0 ± 0.6 kcal/mol  (loss of water)
- CC(=O)SC(=O)C(C)N: barrier 91.8 ± 0.6 kcal/mol; energy change 8.4 ± 0.6 kcal/mol
- C.NC1CC(=O)SC1=O: barrier 93.0 ± 0.7 kcal/mol; energy change 6.4 ± 0.6 kcal/mol  (loss of methane)

# C=C1CC1Cl.CC1(P)CC1
- CC1(P[C@]2(C)C[C@H]2Cl)CC1: barrier 42.3 ± 0.7 kcal/mol; energy change -41.2 ± 0.7 kcal/mol  (addition)
- C=C1CC[C@](C)(P)[C@@H](Cl)C1: barrier 88.7 ± 2.1 kcal/mol; energy change -71.8 ± 0.7 kcal/mol